Calculated start, saddle point and product (gas phase, electronic energies; ±0.5 kcal/mol)

BrC1=N[C@H]2C[C@@H]1O2 → Br[C@@]12N=CC[C@@H]1O2 ([1,3] shift of a group)

11
reactant, positions in Å
Br -1.5 1.7 2.1
C -0.9 0.5 0.8
N -1.5 0.0 -0.2
C -0.4 -0.8 -0.8
C 0.8 0.3 -0.8
C 0.6 -0.0 0.7
O 0.3 -1.4 0.3
H -0.7 -1.4 -1.6
H 1.7 -0.2 -1.2
H 0.5 1.3 -1.2
H 1.3 0.1 1.5

11
transition state, 36.0 kcal/mol above the reactant
Br -1.7 1.3 2.2
C -0.9 0.5 0.8
N -1.6 0.0 -0.2
C -0.6 -0.6 -0.9
C 0.8 0.0 -0.8
C 0.6 0.1 0.7
O 0.3 -1.3 1.0
H -0.9 -1.3 -1.7
H 1.6 -0.6 -1.1
H 0.8 1.0 -1.3
H 1.3 0.6 1.3

11
product, -16.6 kcal/mol relative to the reactant
Br -1.7 1.1 2.3
C -0.8 0.1 1.0
N -1.5 -0.2 -0.2
C -0.7 -0.4 -1.1
C 0.8 -0.1 -0.8
C 0.7 0.2 0.7
O 0.1 -0.9 1.4
H -1.0 -0.7 -2.1
H 1.4 -1.0 -1.0
H 1.2 0.7 -1.4
H 1.3 0.9 1.2

Changing bonds at start, saddle and product (Å; atoms numbered as listed): C4–O7 1.45, 2.20, 2.72; C2–O7 2.26, 2.10, 1.40